Computed reactant, transition state and product (electronic energies, gas phase; ±0.7 kcal/mol)

CCN1C(=O)C1(C#N)OC → C/C=N\C(=O)C(=C=N)OC

Reactant (Å):
C 0.10 -1.97 1.75
C 0.88 -1.23 0.68
N 0.16 -0.04 0.24
C -1.08 0.47 0.31
O -2.01 0.70 1.02
C -0.43 0.40 -1.04
C -0.85 -0.68 -1.92
N -1.17 -1.60 -2.55
O 0.16 1.40 -1.77
C 0.39 2.59 -1.03
H -0.09 -1.33 2.61
H 0.66 -2.84 2.08
H -0.86 -2.31 1.36
H 1.86 -0.93 1.05
H 1.03 -1.85 -0.20
H 0.74 3.33 -1.74
H 1.14 2.44 -0.26
H -0.54 2.94 -0.56

Transition state (Å), 43.2 kcal/mol above it:
C 0.01 -2.26 1.51
C 1.00 -1.37 0.79
N 0.77 -0.05 0.69
C -0.42 0.57 0.49
O -1.18 1.14 1.24
C -0.33 0.59 -1.02
C -0.37 -0.67 -1.54
N -0.16 -1.85 -1.42
O 0.11 1.64 -1.72
C -0.30 2.92 -1.21
H 0.10 -2.11 2.59
H 0.21 -3.31 1.28
H -1.01 -2.03 1.21
H 2.05 -1.61 0.91
H 0.74 -1.85 -0.52
H 0.14 3.64 -1.89
H 0.09 3.07 -0.20
H -1.38 2.99 -1.20

Product (Å), at -1.5 kcal/mol:
C -0.37 -1.06 2.16
C 1.07 -1.02 1.75
N 1.62 -0.23 0.92
C 0.86 0.78 0.30
O 0.59 1.83 0.84
C 0.48 0.48 -1.09
C 0.77 -0.70 -1.64
N 0.95 -1.81 -2.11
O -0.14 1.44 -1.84
C -1.51 1.64 -1.48
H -0.45 -0.94 3.24
H -0.80 -2.03 1.91
H -0.95 -0.27 1.68
H 1.71 -1.77 2.21
H 1.81 -1.95 -2.62
H -1.88 2.43 -2.12
H -1.59 1.94 -0.44
H -2.08 0.73 -1.66

Changing bonds at start, saddle and product (Å; atoms numbered as listed): C2–H15 1.09, 1.42, 4.53; N3–C6 1.48, 2.13, 2.42; N8–H15 3.23, 1.27, 1.02


C=CC(N)(OO)C(O)O → CC(OO)C(=N)C(O)O

Reactant (Å):
C 1.81 1.28 -0.90
C 0.61 0.72 -0.97
C -0.11 0.08 0.20
N 0.54 0.33 1.44
O -1.50 0.50 0.16
O -1.53 1.92 0.39
C -0.22 -1.44 -0.03
O -0.78 -1.99 1.13
O -0.96 -1.75 -1.17
H 2.36 1.32 0.03
H 2.27 1.71 -1.78
H 0.08 0.66 -1.91
H 0.50 1.32 1.64
H 0.07 -0.18 2.17
H -1.51 2.26 -0.52
H 0.79 -1.83 -0.20
H -0.82 -2.94 1.00
H -1.81 -1.31 -1.08

Transition state (Å), 40.0 kcal/mol above it:
C 1.08 1.88 -0.81
C 0.68 0.52 -0.96
C 0.10 -0.16 0.19
N 0.60 0.11 1.46
O -1.22 0.63 -0.15
O -1.21 1.86 0.40
C -0.27 -1.62 -0.01
O -0.98 -2.01 1.13
O -1.01 -1.81 -1.18
H 1.76 2.08 0.01
H 1.37 2.39 -1.72
H 0.48 0.08 -1.93
H 0.60 1.10 1.65
H 0.05 -0.37 2.16
H 0.05 2.33 -0.38
H 0.64 -2.20 -0.13
H -1.21 -2.94 1.03
H -1.76 -1.22 -1.15

Product (Å), at -0.6 kcal/mol:
C 1.31 1.74 -0.65
C 0.26 0.67 -0.79
C 0.11 -0.23 0.42
N -0.00 0.30 1.57
O -1.06 1.18 -1.06
O -1.37 2.21 -0.09
C -0.11 -1.71 0.13
O -0.48 -2.31 1.34
O -1.05 -1.89 -0.88
H 2.30 1.27 -0.64
H 1.25 2.42 -1.49
H 0.44 0.06 -1.68
H -1.21 1.75 0.76
H -0.21 -0.42 2.26
H 1.19 2.29 0.27
H 0.82 -2.15 -0.25
H -0.65 -3.24 1.15
H -1.77 -1.26 -0.76

Bond lengths, start to saddle to product (Å; atoms in order): C3–O5 1.45, 1.57, 2.35; N4–H13 1.01, 1.01, 2.06; O6–H15 0.97, 1.55, 2.58; C1–H15 3.48, 1.19, 1.09; C2–O5 2.40, 2.07, 1.44; O6–H13 2.47, 2.33, 0.97